Computed reactions and their energies (electronic energies, gas phase; reactants and products apart; machine-learned potential)

Reactions of OC#CP(C#CBr)CO
* O=C=C1/C(=C/Br)P1CO, reaction energy -34.4 ± 0.7 kcal/mol
* C=O.OC#CP=C=CBr, reaction energy 12.4 ± 0.6 kcal/mol  (loss of formaldehyde)
* C=O.OC=C=PC#CBr, reaction energy 10.4 ± 0.6 kcal/mol  (loss of formaldehyde)
* C#CBr.O=C=C=PCO, reaction energy 7.6 ± 0.6 kcal/mol
* O=C=CP(C#CBr)CO, reaction energy -34.0 ± 0.6 kcal/mol

Reactions of N=CNC(/C=C\F)C(=N)Br
* N=CNC(F)/C=C/C(=N)Br, reaction energy -3.6 ± 0.7 kcal/mol  ([3,3] sigmatropic shift)
* N=C(Br)C(/C=C\F)/N=C/N, reaction energy -0.9 ± 0.7 kcal/mol  ([1,3] hydrogen shift)
* N=C(Br)[C@@H]1N=CN[C@@H]1CF, reaction energy -13.2 ± 0.7 kcal/mol
* N=CN[C@@H]1C[C@@H](F)N=C1Br, reaction energy -17.0 ± 0.7 kcal/mol

Reactions of C=C(Br)/N=C1/SC1F
* FC1CC(Br)=NC1=S, reaction energy -29.1 ± 0.6 kcal/mol  ([1,5] shift of a group)

Reactions of C[C@@](S)(C=O)[C@H]1CO1
* C[C@@]1([C@H]2CO2)S[C@@H]1O, reaction energy 2.8 ± 0.6 kcal/mol
* C/C(S)=C/COC=O, reaction energy -24.2 ± 0.6 kcal/mol
* CC(=S)C1CO1.[C-]#[O+].[H][H], reaction energy 31.5 ± 0.6 kcal/mol
* C=C(S)C1CO1.C=O, reaction energy 31.1 ± 0.6 kcal/mol  (loss of formaldehyde)
* C[C@@H](S)[C@H]1CO1.[C-]#[O+], reaction energy -0.1 ± 0.6 kcal/mol  (loss of carbon monoxide)

Reactions of C=C1OS1.CCC(=S)N=S
* CCC1=NSCC2(OS2)S1, reaction energy -68.1 ± 2.1 kcal/mol  ([4+2] cycloaddition)
* CCC1=NSC2(CS1)OS2, reaction energy -69.3 ± 2.1 kcal/mol  ([4+2] cycloaddition)

Reactions of C/C=C(/[C@@H](N)CF)[C@]1(O)CS1
* C/C=C(\C(=O)CS)C(N)CF, reaction energy -6.2 ± 0.8 kcal/mol
* CC/C(=C(/O)C=S)C(N)CF, reaction energy -5.5 ± 0.8 kcal/mol
* C/C=C(\C(=O)SC)C(N)CF, reaction energy -14.7 ± 0.8 kcal/mol

Reactions of C=C(C)/C=C/O.O=c1[nH][nH]c(=S)o1
* CC1=C[C@@H](O)S[C@@]2(C1)NNC(=O)O2, reaction energy -27.2 ± 0.9 kcal/mol  ([4+2] cycloaddition)
* CC1=C[C@@H](O)O[C@]2(C1)NNC(=S)O2, reaction energy -16.6 ± 0.9 kcal/mol  ([4+2] cycloaddition)

Reactions of C1O[C@@H]2CO[C@H]1S2
* SC1COC=CO1, reaction energy 6.4 ± 0.5 kcal/mol
* [CH-]1COC2CO[S+]12, reaction energy 40.3 ± 0.5 kcal/mol  ([1,2] shift of a group)
* OCC1OC=CS1, reaction energy 0.4 ± 0.5 kcal/mol
* O=CCOC1CS1, reaction energy 10.7 ± 0.5 kcal/mol
* O=CCOCC=S, reaction energy 16.1 ± 0.6 kcal/mol
* C=[O+][CH-]COC=S, reaction energy 63.7 ± 0.5 kcal/mol
* OCC1OC[C]S1, reaction energy 40.5 ± 0.5 kcal/mol

Reactions of O=C(CF)C12[CH-][S+]1N2
* N=C(C=S)C(=O)CF, reaction energy -10.7 ± 0.6 kcal/mol
* FCC1=C(C=S)NO1, reaction energy 42.9 ± 0.6 kcal/mol
* O=C=C(C=S)NCF, reaction energy -8.7 ± 0.6 kcal/mol

Reactions of C=CC1[SiH2]C=NP1
* C1C[C@@H]2[SiH2][C@H]1N=P2, reaction energy -11.6 ± 0.5 kcal/mol
* C[C@@H]1[C@H]2[SiH2]C=NP12, reaction energy -9.6 ± 0.5 kcal/mol
* P=NC1CC=C[SiH2]1, reaction energy 7.3 ± 0.5 kcal/mol  ([3,3] sigmatropic shift)
* C=CC[SiH2]C=[N+]=[P-], reaction energy 15.6 ± 0.5 kcal/mol
* C=CC1[SiH2]CN=P1, reaction energy -0.9 ± 0.5 kcal/mol  ([1,3] hydrogen shift)

Reactions of CC1=C2PC12.N[C@@H]1C[C@H]1C=O
* C[C@]1([C@H](O)[C@@H]2C[C@H]2N)C2=P[C@H]21, reaction energy -18.6 ± 0.8 kcal/mol  (addition)

Reactions of NC(=C=O)C/C=C\CF
* N[C@@]1(C=O)C[C@@H]1/C=C/F, reaction energy -4.0 ± 0.6 kcal/mol
* N=C1CC(CCF)C1=O, reaction energy -14.0 ± 0.6 kcal/mol
* C=CC(CF)OC#CN, reaction energy 36.9 ± 0.6 kcal/mol  ([3,3] sigmatropic shift)
* N=C(C=O)C/C=C\CF, reaction energy -11.8 ± 0.6 kcal/mol  ([1,3] hydrogen shift)